Computed reactions and their energies (gas phase, no zero-point energy; reactants and products apart; closed-shell steps only; from a machine-learned potential, ±3 kJ/mol)

reaction, reaction energy (kJ/mol)
C=C[C@@]1(N)CCC[C@H](F)N1C >> C=NC(F)CCC/C(N)=C/C  52
C=C[C@@]1(N)CCC[C@H](F)N1C >> C=[C-]C1(N)CCCC(F)[NH+]1C  294
C=C[C@@]1(N)CCC[C@H](F)N1C >> C=CC(=N)N(C)C(F)CCC  39
BO.N=C=NCCN >> BO/C(N)=N\CCN  -71
BO.N=C=NCCN >> NCCN=C=NBO.[H][H]  -85
BO.N=C=NCCN >> BOC(=N)NCCN  -74